Calculated reactions (electronic energies, gas phase; relative to separate molecules; closed-shell steps only)

Start: C=CC(O)(CC=O)C(=O)CC
→ C=CC(=O)C(=O)CC.C=CO: activation energy 168 ± 2 kJ/mol
→ C=COC/C=C(\O)C(=O)CC: activation energy 233 ± 2 kJ/mol
→ C=C[C@]1(C(=O)CC)C[C@@H](O)O1: activation energy 237 ± 2 kJ/mol
→ CCC(=O)C(C)C(=O)CC=O: activation energy 294 ± 2 kJ/mol
→ C/C=C(\O)C(=O)CC.C=C=O: activation energy 298 ± 2 kJ/mol
→ CCC(=O)[C@]1(O)C=CO[C@H]1C: activation energy 299 ± 2 kJ/mol
→ C/C=C(\O)CC=O.CC=C=O: activation energy 312 ± 2 kJ/mol
→ C=C.C=CC(O)(C=O)CC=O: activation energy 366 ± 2 kJ/mol
→ C=CC(=O)CC=O.CCC=O: activation energy 411 ± 2 kJ/mol


Start: CN/C(NO)=C(\C)NC=O
→ CNC(=N)/C(C)=N/C=O.O: activation energy 126 ± 3 kJ/mol


Start: CCN1CN=CNC1
→ C=NC=N.C=NCC: activation energy 176 ± 2 kJ/mol
→ CC[NH+]1CN=C[N-]C1: activation energy 230 ± 3 kJ/mol
→ CC1C2NCN1CN2: activation energy 351 ± 2 kJ/mol
→ [C-]#[N+]CN(CC)CN: activation energy 369 ± 2 kJ/mol


Start: CC12CC1=C2Br.POCCCS
→ CC1=C(Br)C(SCCCOP)C1: activation energy 2 ± 4 kJ/mol


Start: C=C1C/C(=N/C)OCO1
→ C=N[C@]12C[C@@]1(C)OCO2: activation energy 259 ± 3 kJ/mol
→ C=C(C/C=N/C)OC=O: activation energy 298 ± 3 kJ/mol
→ C=C=C/C(=N/C)OCO: activation energy 344 ± 3 kJ/mol
→ [CH2-]/[O+]=C1\CC(=O)N(C)C1: activation energy 396 ± 3 kJ/mol


Start: C=C(C)SCN.CC[BH-]1O[OH+]1
→ CC[BH-]1O[O+]1C(C)(C)SCN: activation energy 105 ± 3 kJ/mol


Start: NC1=CNOCC1=O
→ N=CC(=[NH2+])C(=O)C[O-]: activation energy 133 ± 9 kJ/mol
→ N=CC1(N)OCC1=O: activation energy 137 ± 2 kJ/mol
→ N=C1[C@H]2NOC[C@@]12O: activation energy 215 ± 2 kJ/mol
→ NC1=C(O)CON=C1: activation energy 329 ± 2 kJ/mol


Start: CC1=C(F)NC(=N)CS1
→ CC1=C(F)N=C(N)CS1: activation energy 180 ± 3 kJ/mol
→ CC1=C(F)[N-]C(=N)C[SH+]1: activation energy 248 ± 3 kJ/mol
→ C=C([NH-])/[NH+]=C(\F)C(C)=S: activation energy 262 ± 9 kJ/mol
→ CC1=C(F)NC(N)=CS1: activation energy 264 ± 3 kJ/mol
→ C=C=N.CC(=S)C(=N)F: activation energy 296 ± 3 kJ/mol
→ CC1=C=NC(=N)CS1.F: activation energy 310 ± 3 kJ/mol